Calculated reactions, lowest barriers found (gas phase, no zero-point energy; reactants and products apart; closed-shell steps only; from a machine-learned potential)

# CC(C)(O)C(=O)C(=O)OCCl
1. CC1(C)OC1(O)C(=O)OCCl; ΔE 0.64 ± 0.03 eV, barrier 2.62 ± 0.03 eV
2. C=C(C)C(=O)C(=O)OCCl.O; ΔE 0.59 ± 0.03 eV, barrier 3.08 ± 0.03 eV
3. CC(C)=O.O=CC(=O)OCCl; ΔE 0.72 ± 0.03 eV, barrier 4.00 ± 0.03 eV

* * *

# COC/C(C)=N\O
1. C=C(C)N=O.CO; ΔE 1.25 ± 0.02 eV, barrier 2.11 ± 0.02 eV
2. C=C(C)NO.C=O; ΔE 0.95 ± 0.02 eV, barrier 2.73 ± 0.02 eV
3. COCC(C)N=O; ΔE 0.77 ± 0.02 eV, barrier 3.53 ± 0.02 eV

* * *

# OC1=C(O)N=CC1
1. OC1=CCN=C1O; ΔE -0.49 ± 0.02 eV, barrier 1.15 ± 0.02 eV
2. OC1=NC=CC1O; ΔE -0.02 ± 0.02 eV, barrier 1.43 ± 0.02 eV
3. [O-]C1=C(O)CC=[NH+]1; ΔE 0.78 ± 0.02 eV, barrier 2.18 ± 0.02 eV

* * *

# C#CCCNO.CC(=S)CF
1. C/C(=C\F)S/C=C/CCNO; ΔE -1.46 ± 0.03 eV, barrier 1.10 ± 0.03 eV

* * *

# N#CCCCN.OC1=NN1
1. N=C(CCCN)N1NC1=O; ΔE -0.93 ± 0.03 eV, barrier 0.70 ± 0.03 eV

* * *

# CC(=O)N/C(CC1CC1)=N/O
1. C/C(O)=N\C(CC1CC1)=N\O; ΔE 0.36 ± 0.03 eV, barrier 1.83 ± 0.03 eV
2. C.O=C=N/C(CC1CC1)=N/O; ΔE 0.63 ± 0.03 eV, barrier 3.70 ± 0.03 eV

* * *

# O/N=C\CC(F)(F)F
1. [O-]/[NH+]=C\CC(F)(F)F; ΔE 0.44 ± 0.02 eV, barrier 2.45 ± 0.02 eV
2. F.O/N=C\C=C(F)F; ΔE 1.20 ± 0.02 eV, barrier 3.15 ± 0.02 eV
3. F.FC1(F)CC=NO1; ΔE 0.29 ± 0.02 eV, barrier 3.38 ± 0.03 eV
4. O=N/C=C/C(F)(F)F.[H][H]; ΔE 2.38 ± 0.09 eV, barrier 3.64 ± 0.02 eV
5. N=C(O)CC(F)(F)F; ΔE -1.70 ± 0.02 eV, barrier 4.07 ± 0.02 eV

* * *

# C/C(=C/S)CS.SC1CCNO1
1. CC(CS)(CS)SC1CCNO1; ΔE -0.99 ± 0.04 eV, barrier 1.80 ± 0.04 eV